[3+2] cycloaddition: 12 computed examples (electronic energies, gas phase; relative to separate molecules; closed-shell steps only; from a machine-learned potential)

(reaction energy, barrier; kcal/mol)
- Fc1ccc(CCBr)cc1.[N-]=[N+]=N → FC1=CC=C(CCBr)[C@@H]2NN=N[C@H]12: 10.3 ± 0.9, 36.9 ± 0.9
- Fc1ccc(CCBr)cc1.[N-]=[N+]=N → F[C@@]12C=CC(CCBr)=C[C@@H]1N=NN2: 2.6 ± 0.9, 36.4 ± 0.9
- O=CCCBr.[N-]=[N+]=N → BrCCC1NN=NO1: 4.1 ± 0.6, 24.9 ± 0.6
- C=C(C)CCBr.C=[N+](C)[O-] → CN1CC(C)(CCBr)CO1: -26.9 ± 0.7, 20.6 ± 0.7
- FC(F)(F)c1ccc(CCBr)cc1.O=[O+][O-] → FC(F)(F)[C@@]12C=CC(CCBr)=C[C@@H]1OOO2: -21.6 ± 1.2, 14.3 ± 1.1
- CC(Br)C(=O)O.O=[N+]([O-])O → C[C@@H](Br)[C@]1(O)OON(O)O1: 62.6 ± 0.7, 66.3 ± 0.7
- C#CCCBr.C=[O+][O-] → BrCCC1=CCOO1: -79.5 ± 0.6, -0.3 ± 0.6
- C=C(C)C(C)Br.O=[O+][O-] → C[C@@H](Br)[C@]1(C)COOO1: -57.9 ± 0.6, 6.1 ± 0.6
- C=[N+](C)[O-].COc1ccc(C(C)Br)cc1 → CO[C@@]12C=CC([C@@H](C)Br)=C[C@@H]1ON(C)C2: 3.8 ± 1.1, 28.4 ± 1.1
- C=C(C)C(C)Br.O=[O+][O-] → C[C@@H](Br)[C@@]1(C)COOO1: -56.8 ± 0.7, 2.6 ± 0.7
- C/C=[B-](\C)C#[O+].CC1=C(C=S)C1 → CB1C(=O)[C@@]2(C)C[C@@]2(C=S)[C@H]1C: -62.7 ± 0.8, 26.4 ± 2.2
- C#[N+][O-].O=C(O)CCCBr → OC1(CCCBr)OC=NO1: -23.9 ± 0.7, 24.4 ± 0.7